Loss of ethane, calculated (gas phase, no zero-point energy; products apart; closed-shell steps only; machine-learned potential)

reaction energy in kJ/mol
CCC(O)/N=C(\C)CO>>C/C(CO)=N\C=O.CC  +42 ± 3
CCC(C)(CCN)NC>>C/N=C(/C)CCN.CC  +54 ± 3
C=C(C)C(F)(CC)NC>>C=C(C)/C(F)=N\C.CC  +83 ± 3
CCC(N)COC(F)(F)F>>CC.N=CCOC(F)(F)F  +90 ± 3
CCC(O)/N=C(\C)CO>>C=C(CO)/N=C/O.CC  +76 ± 3
CCC(N)F>>CC.N=CF  +87 ± 1
CCPCCN>>C1CPN1.CC  +75 ± 2
CCN(C)C(O)(CC)CC=O>>CC.CCN(C)C(=O)CC=O  -24 ± 3
C=C(N)C(O)(CC)[SiH2]C>>C=C(N)C(=O)[SiH2]C.CC  +36 ± 3
CCC(O)(CCN)C1CC1>>CC.NCCC(=O)C1CC1  +23 ± 3
CCC1(S)CO1>>CC.S=C1CO1  +86 ± 2
CC[C@@H](S)[C@@]1(C)CO1>>CC.CC1(C=S)CO1  +90 ± 2